Isomers by computed energy, kJ/mol (electronic energies, gas phase; best shapes found; ±3 kJ/mol)

isomer,energy
C=C(COC=O)C(=O)Br,0
C=COCC(=O)C(=O)Br,99
O=C(Br)[C@@]12CO[C@@H](C1)O2,128

---

isomer,energy
CC(=O)OOC(=O)CP(C)C,0
CC(=O)OO/C(O)=C/P(C)C,92
C=C(O)OOC(=O)CP(C)C,94

---

isomer,energy
N=C(C=O)SO,0
N#CSOCO,21
N=C1SOC1O,46

---

isomer,energy
C[C@@H](C=O)[Si@@H](C)[SiH2]Br,0
C/C(=C\O)[SiH](C)[SiH2]Br,24
C[Si@@H]1[Si@H](Br)[C@]1(C)CO,93

---

isomer,energy
CC[C@@H]1CN(O)[C@H](C)O1,0
CC[C@@H]1CN(O)[C@@H](C)O1,3
C=CN(O)CC(O)CC,59

---

isomer,energy
C[C@@H]1C[C@@H]2C[C@H]1SCN2,0
C[C@@H]1CC=NCS[C@@H]1C,49
CCC(C)C/C=N\C=S,89
C=NCCC(C)C(C)=S,104
C/C=C(/C)C/C=N\CS,123
C=CC(C)C/C=N\CS,137